Lowest calculated barriers found (gas phase, no zero-point energy; products apart; machine-learned potential, ±3 kJ/mol)

CCOC(/C=N/C)N=O
- C/N=C/C=N/O.CC=O: Ea = 171 kJ/mol, ΔE = -61 kJ/mol
- C=N[C@@H]1[C@@H](OCC)N1O: Ea = 220 kJ/mol, ΔE = 30 kJ/mol
- CCO/C(=C/NC)N=O: Ea = 226 kJ/mol, ΔE = -43 kJ/mol
- C/N=C/C=O.CCN=O: Ea = 243 kJ/mol, ΔE = 16 kJ/mol